Calculated reactions, lowest barriers found (gas phase, no zero-point energy; reactants and products apart; machine-learned potential, ±0.7 kcal/mol)

{"reactant": "C/C=C/C(O)=C\\N", "reactions_kcal_mol": [{"product": "CC/C=C(/O)C=N", "barrier": 33, "reaction_energy": -7, "type": "[1,5] hydrogen shift"}, {"product": "C[C@H]1C=C(O)[C@H]1N", "barrier": 46, "reaction_energy": 7, "type": "ring closure (ring of 4)"}, {"product": "C/C=C/C(=O)CN", "barrier": 57, "reaction_energy": -10, "type": "[1,3] hydrogen shift"}, {"product": "CC/C=C(\\O)C=N", "barrier": 67, "reaction_energy": -5, "type": "[1,5] hydrogen shift"}, {"product": "C/C=C/C#CN.O", "barrier": 76, "reaction_energy": 29, "type": "loss of water"}]}

---

{"reactant": "C=CC(F)N=C.OC#CCO", "reactions_kcal_mol": [{"product": "C=NC(F)CCC(=C=O)CO", "barrier": 15, "reaction_energy": -59, "type": "addition"}, {"product": "C=N[C@H](F)[C@H](C)C(=C=O)CO", "barrier": 15, "reaction_energy": -60, "type": "addition"}, {"product": "C=CC(F)NCOCC#CO", "barrier": 42, "reaction_energy": -18, "type": "addition"}]}

---

{"reactant": "C=NC(O)(CC)/C(Cl)=C/C", "reactions_kcal_mol": [{"product": "C/C=C(\\Cl)C(=O)CC.C=N", "barrier": 42, "reaction_energy": 9}, {"product": "C#N.CC/C(O)=C(\\Cl)CC", "barrier": 44, "reaction_energy": 4, "type": "loss of hydrogen cyanide"}, {"product": "C=N[C@]1(CC)O[C@]1(Cl)CC", "barrier": 68, "reaction_energy": 6}, {"product": "C=C[C@]1(Cl)N(C)[C@]1(O)CC", "barrier": 70, "reaction_energy": 14}, {"product": "C/C=C\\Cl.C=NC(=O)CC", "barrier": 80, "reaction_energy": 8}]}